Computed reactions, easiest found (gas phase, electronic energies; reactants and products apart; closed-shell steps only; from a machine-learned potential)

Start: CN(O)C1(C(=O)O)CC1
→ CN1OC(O)(O)C12CC2: Ea = 2.46 ± 0.03 eV; reaction energy 1.03 ± 0.03 eV
→ C=NC1(C(=O)O)CC1.O: Ea = 2.66 ± 0.03 eV; reaction energy -0.90 ± 0.03 eV  (loss of water)
→ CN=O.OC(O)=C1CC1: Ea = 2.89 ± 0.03 eV; reaction energy 2.64 ± 0.03 eV


Start: CS(=O)C(Cl)Cl
→ C[S+](O)[C-](Cl)Cl: Ea = 2.00 ± 0.02 eV; reaction energy 1.73 ± 0.02 eV  ([1,3] hydrogen shift)
→ [CH2-][S+](O)C(Cl)Cl: Ea = 2.29 ± 0.02 eV; reaction energy 1.32 ± 0.02 eV  ([1,3] hydrogen shift)
→ CSCl.O=CCl: Ea = 2.36 ± 0.02 eV; reaction energy -0.38 ± 0.02 eV
→ CC(Cl)S(=O)Cl: Ea = 2.92 ± 0.02 eV; reaction energy -0.61 ± 0.02 eV
→ C[S+]([CH-]Cl)OCl: Ea = 3.17 ± 0.09 eV; reaction energy 2.62 ± 0.02 eV  ([1,3] shift of a group)


Start: CO[C@](C)(Br)C[C@@](C)(O)[SiH2]F
→ Br.CO/C(C)=C\C(C)(O)[SiH2]F: Ea = 1.40 ± 0.04 eV; reaction energy 0.97 ± 0.04 eV  (loss of hydrogen bromide)
→ C=C(CC(C)(Br)OC)[SiH2]F.O: Ea = 2.34 ± 0.03 eV; reaction energy 0.37 ± 0.03 eV  (loss of water)
→ C=C(Br)CC(C)(O)[SiH2]F.CO: Ea = 3.47 ± 0.03 eV; reaction energy 1.04 ± 0.03 eV  (loss of methanol)


Start: C=CC/N=N/N.OCSC(F)S
→ C[C@H](C/N=N/N)S[C@@H](F)SCO: Ea = 1.99 ± 0.04 eV; reaction energy -1.09 ± 0.04 eV  (addition)


Start: CC/C(=C\O)N(SC)C(O)F
→ CC/C(=C\O)N(C=O)SC.F: Ea = 1.17 ± 0.03 eV; reaction energy 0.05 ± 0.03 eV  (loss of hydrogen fluoride)
→ C=S.CC/C(CO)=N/C(O)F: Ea = 2.01 ± 0.03 eV; reaction energy 0.78 ± 0.03 eV


Start: C=C(C)C(O)(CP)NC
→ C=C(C)C(=O)CP.CN: Ea = 1.66 ± 0.03 eV; reaction energy 0.25 ± 0.03 eV  (loss of methylamine)
→ C=C(C)/C(CP)=N\C.O: Ea = 1.99 ± 0.03 eV; reaction energy 0.42 ± 0.03 eV  (loss of water)
→ C=C(C)C(=O)NC.CP: Ea = 2.59 ± 0.03 eV; reaction energy -0.33 ± 0.03 eV


Start: OC1(F)COCCO1
→ F.O=C1COCCO1: Ea = 1.57 ± 0.02 eV; reaction energy 0.27 ± 0.02 eV  (loss of hydrogen fluoride)
→ O=C(F)COCCO: Ea = 2.07 ± 0.02 eV; reaction energy 0.23 ± 0.02 eV
→ F.OC1=COCCO1: Ea = 2.31 ± 0.02 eV; reaction energy 1.13 ± 0.02 eV  (loss of hydrogen fluoride)
→ FC1=COCCO1.O: Ea = 3.57 ± 0.02 eV; reaction energy 1.31 ± 0.02 eV  (loss of water)
→ C=COC(O)(F)CO: Ea = 3.66 ± 0.02 eV; reaction energy 0.48 ± 0.02 eV
→ COCCOC(=O)F: Ea = 3.76 ± 0.02 eV; reaction energy 0.07 ± 0.02 eV
→ OCCO/C=C(\O)F: Ea = 3.91 ± 0.02 eV; reaction energy 1.13 ± 0.02 eV


Start: O/C=C1\CC(S)(Cl)O1
→ Cl.O/C=C1\CC(=S)O1: Ea = 1.39 ± 0.03 eV; reaction energy 0.14 ± 0.02 eV  (loss of hydrogen chloride)
→ O/C=C(/O)CC(=S)Cl: Ea = 1.65 ± 0.02 eV; reaction energy -0.64 ± 0.03 eV
→ [O-]/C(=C/O)CC(=[SH+])Cl: Ea = 1.67 ± 0.09 eV; reaction energy 0.95 ± 0.09 eV  (ring opening)
→ O=C(S)C/C(Cl)=C\O: Ea = 2.48 ± 0.03 eV; reaction energy -1.39 ± 0.02 eV